Calculated relative energies of isomers, kcal/mol (electronic energies, gas phase; best shapes found; ±0.4 kcal/mol)

C=C=C(F)CBr  0.0
FC(Br)=C1CC1  5.3
FC#CCCBr  13.6
F[C]/C=C\CBr  36.4

---

ClP1OC=CS1  0.0
O=CC1SP1Cl  16.0
O=CC(Cl)P=S  38.4
ClP1S[C@@H]2O[C@@H]21  44.5
S=CO/C=P/Cl  47.9